Computed reactions and their energies (electronic energies, gas phase; closed-shell steps only; ±0.8 kcal/mol)

reaction, reaction energy (kcal/mol)
CN(C)/C=C1/ON=C(Br)C1=O >> C/N=C/c1onc(Br)c1OC  5.8
CN(C)/C=C1/ON=C(Br)C1=O >> CN(C)/C=C1\O\C1=C(/Br)N=O  72.0